Isomers by computed energy, kcal/mol (gas phase, no zero-point energy; best shapes found)

isomer,energy
CC1=N[C@H](Cl)[C@H](C#[N+][O-])C1,0.0
[O-][N+]#CC1CC(=NCCl)C1,25.8 ± 0.7
CC1(/N=C/Cl)C/C1=C\N=O,45.2 ± 2.1
C/C(CC#CN=O)=N/CCl,53.7 ± 0.7
C=C(CC#CN=O)NCCl,55.1 ± 0.7

---

isomer,energy
SCCN=C=C(Cl)Cl,0.0
ClC1[C]N(Cl)CCS1,24.1 ± 0.6
SCCN(Cl)C#CCl,38.7 ± 0.6